Loss of methanol, calculated (gas phase, electronic energies; products apart, ions in contact; closed-shell steps only)

barrier, reaction energy in kcal/mol
COC(=O)C(C)/N=C\N | CC1N=CNC1=O.CO | 52.5 ± 0.6 | 8.9 ± 0.6
COCC1=C(CBr)CCC1 | C=C1CCC/C1=C\Br.CO | 66.2 ± 0.7 | 17.0 ± 0.7
CC[C@@H](OC)[C@H]1O[C@H]2C[C@@H]12 | C/C=C/[C@H]1O[C@H]2C[C@H]21.CO | 69.6 ± 0.4 | 18.0 ± 0.4
C/[O+]=C(/O)CC(C)C | CC(C)CC#[O+].CO | 47.2 ± 0.3 | 18.1 ± 0.3
CONCCF | CO.N=CCF | 59.8 ± 0.4 | -18.3 ± 0.4
CONC1C=NCS1 | CO.N=C1C=NCS1 | 57.8 ± 0.6 | -28.9 ± 0.6
CC[C@@](F)(ON)[C@H](N)OC | CCC(F)(C=N)ON.CO | 65.2 ± 0.7 | 18.1 ± 0.7
CCC(C)(Cl)C(C)(C)OC | C=C(C)C(C)(Cl)CC.CO | 68.2 ± 0.7 | 16.7 ± 0.7
CO/C(C)=C\ON | C=C=CON.CO | 79.1 ± 0.5 | 33.0 ± 0.5
COC/C=C(\N)SCON | C=CC(=N)SCON.CO | 35.1 ± 0.7 | 12.3 ± 0.7
CO[C@@](C)(O)C1=N[C@@]1(Br)ON | CC(=O)C1=NC1(Br)ON.CO | 46.8 ± 0.8 | 15.2 ± 0.8
CC/C(OC)=C1\CN1 | CC=C=C1CN1.CO | 83.0 ± 0.6 | 31.7 ± 0.6